Ring closure (ring of 6): 7 computed examples (electronic energies, gas phase; closed-shell steps only; from a machine-learned potential)

(reaction energy; kJ/mol)
C/C=C\C#C/C(F)=C/O>>C[C@@H]1C=C=C=C(F)[C@@H]1O  169 ± 3
CCC#CC(O)=C=C=N>>CCC1=C=C(O)C#CN1  93 ± 3
C#C/C(CC)=N\N=C>>CCC1=C=CCN=N1  135 ± 9
C=C=C=C(CN)[SiH2]C>>C[SiH2][C-]1C#CC[NH2+]C1  237 ± 2
C/C=C/C#CC(=O)F>>CC1C=C=C=C(F)O1  268 ± 2
C#CCC[Se](C)=O>>C[Se+]1CC[C-]=CO1  167 ± 9
C#CN[C@@H]1C(=C=O)OC[C@@H]1O>>[O-]C1=C2OC[C@H](O)[C@@H]2[NH+]=C=C1  19 ± 9